Easiest reactions found, calculated (gas phase, electronic energies; reactants and products apart; closed-shell steps only; machine-learned potential, ±3 kJ/mol)

{
  "reactant": "CO/C(=C\\C(C)C)CN=O",
  "reactions_kj_mol": [
    {
      "product": "COC(=C\\C(C)C)/C=N/O",
      "barrier": 243,
      "reaction_energy": -76,
      "type": "[1,3] hydrogen shift"
    },
    {
      "product": "COC1C[N+]([O-])=C1C(C)C",
      "barrier": 326,
      "reaction_energy": -27
    }
  ]
}

{
  "reactant": "CC1=CCC[Si@H]([C@H](F)Cl)O1",
  "reactions_kj_mol": [
    {
      "product": "CC1=CCC[Si](Cl)(CF)O1",
      "barrier": 202,
      "reaction_energy": -170
    },
    {
      "product": "CC(=O)/C=C\\C[SiH2]C(F)Cl",
      "barrier": 287,
      "reaction_energy": 151
    },
    {
      "product": "C[C@]1(Cl)O[Si@@H]2CC[C@H]1[C@H]2F",
      "barrier": 296,
      "reaction_energy": -23
    },
    {
      "product": "C=C=CCC[Si@@H](O)[C@H](F)Cl",
      "barrier": 332,
      "reaction_energy": 107
    },
    {
      "product": "CC1=CCC/[Si](=C\\Cl)O1.F",
      "barrier": 332,
      "reaction_energy": 138,
      "type": "loss of hydrogen fluoride"
    }
  ]
}

{
  "reactant": "CC1=C(Br)C1C.FC1=NOCO1",
  "reactions_kj_mol": [
    {
      "product": "CC1=C(Br)[C@]1(C)N1OCO[C@H]1F",
      "barrier": 153,
      "reaction_energy": -87,
      "type": "addition"
    },
    {
      "product": "C=C1[C@H](C)[C@@]1(Br)[C@]1(F)NOCO1",
      "barrier": 154,
      "reaction_energy": -136,
      "type": "addition"
    }
  ]
}

{
  "reactant": "C[BH2-][OH+]CC(N)=O",
  "reactions_kj_mol": [
    {
      "product": "CBOCC(N)=O.[H][H]",
      "barrier": 78,
      "reaction_energy": -68,
      "type": "loss of hydrogen"
    },
    {
      "product": "C[BH2-][OH+]CC(=N)O",
      "barrier": 211,
      "reaction_energy": 66,
      "type": "[1,3] hydrogen shift"
    },
    {
      "product": "CBO.CC(N)=O",
      "barrier": 265,
      "reaction_energy": -167
    },
    {
      "product": "C[BH2-][OH+]/C=C(/[NH3+])[O-]",
      "barrier": 333,
      "reaction_energy": 207,
      "type": "[1,3] hydrogen shift"
    }
  ]
}

{
  "reactant": "CCOC(O)C(N)(N)F",
  "reactions_kj_mol": [
    {
      "product": "CCO.NC(N)(F)C=O",
      "barrier": 201,
      "reaction_energy": 84,
      "type": "loss of ethanol"
    },
    {
      "product": "CCOC(O)C(=N)N.F",
      "barrier": 244,
      "reaction_energy": 48,
      "type": "loss of hydrogen fluoride"
    },
    {
      "product": "C=C.NC(N)(F)C(O)O",
      "barrier": 322,
      "reaction_energy": 77,
      "type": "loss of ethylene"
    }
  ]
}

{
  "reactant": "C/N=C/SN.COC12CC1=N2",
  "reactions_kj_mol": [
    {
      "product": "CN[C@H](SN)N1C2=C[C@]21OC",
      "barrier": 119,
      "reaction_energy": 32,
      "type": "addition"
    }
  ]
}

{
  "reactant": "BrOC1C=NC1.S=C1CCC1S",
  "reactions_kj_mol": [
    {
      "product": "S[C@H]1CC[C@H]1S[C@@H]1N=C[C@H]1OBr",
      "barrier": 111,
      "reaction_energy": -84,
      "type": "addition"
    },
    {
      "product": "S[C@H]1CC[C@]1(S)[C@@H]1N=C[C@H]1OBr",
      "barrier": 111,
      "reaction_energy": -107,
      "type": "addition"
    }
  ]
}

{
  "reactant": "CC1=CSSC1.OCOCC=S",
  "reactions_kj_mol": [
    {
      "product": "C=C1CSS[C@H]1[C@H](S)COCO",
      "barrier": 90,
      "reaction_energy": -95,
      "type": "addition"
    },
    {
      "product": "C[C@H]1CSS[C@@H]1S/C=C/OCO",
      "barrier": 90,
      "reaction_energy": -105,
      "type": "addition"
    },
    {
      "product": "CC1(OCOCC=S)CSSC1",
      "barrier": 207,
      "reaction_energy": -54,
      "type": "addition"
    }
  ]
}